Computed activation energies (electronic energies, gas phase; relative to separate molecules; closed-shell steps only; machine-learned potential)

From C=NC[SiH2]N.OP1COCO1
→ C=NC[SiH](N)OP(O)COC: activation energy 50.3 ± 0.8 kcal/mol
→ C=NC[SiH](N)OCP(O)OC: activation energy 62.2 ± 0.8 kcal/mol
→ C=NC.N[SiH2]C1OCP(O)O1: activation energy 79.8 ± 0.8 kcal/mol

---

From CSc1n[nH]n(C)c1=S
→ CSc1[nH]n[n+](C)c1[S-]: activation energy 45.6 ± 0.7 kcal/mol
→ C/N=C1\SC1(N=N)SC: activation energy 54.1 ± 0.7 kcal/mol
→ CS/C(N=N)=C1\SN1C: activation energy 63.7 ± 0.6 kcal/mol
→ C/N=C1/SC1(N=N)SC: activation energy 67.2 ± 2.1 kcal/mol
→ CSc1nnn(C)c1S: activation energy 81.8 ± 0.6 kcal/mol
→ C=NC(=S)/C(=N\N)SC: activation energy 84.3 ± 0.7 kcal/mol

---

From CC1CN(C)C=C1O
→ CC1CN(C)CC1=O: activation energy 64.5 ± 0.6 kcal/mol
→ C[C@@H]1CN(C)[C@H]2O[C@@H]12: activation energy 65.1 ± 0.6 kcal/mol
→ CCCN(C)C=C=O: activation energy 85.2 ± 0.6 kcal/mol

---

From CC(N)C(=S)ON
→ CC(N)C(=O)SN: activation energy 40.8 ± 2.1 kcal/mol
→ CC1NC1=S.NO: activation energy 70.2 ± 0.5 kcal/mol
→ NO[C@@]1(S)C[C@@H]1N: activation energy 80.0 ± 0.5 kcal/mol